Isomers, calculated energies in kcal/mol (gas phase, no zero-point energy; best shapes found; ±0.5 kcal/mol)

CC1CCSC1(C)C  0.0
CC(C)C1(C)CCS1  15.2
CC(C)=C(C)CCS  18.8

---

NCn1ccnc1  0.0
C=NC1CN=CN1  19.6
C1=NCC2NCN12  34.0
C=N/C=N\CC=N  37.1
C1=NCNC2CN12  37.6

---

OB(O)/C=C/[SiH3]  0.0
OB(O)C1C[SiH2]1  4.5
OB1OC1C[SiH3]  29.7

---

CC(=O)C=C=C(C)N=O  0.0
C#CC(C)(N=O)C(C)=O  10.4
C#CC(CN=O)C(C)=O  10.5
C#CC(C)(N=O)C(=C)O  22.2
CC(=O)C1(C)C=C1N=O  28.2